[1,3] hydrogen shift: 25 computed examples (gas phase, electronic energies; closed-shell steps only; from a machine-learned potential)

barrier in kJ/mol
C=C(SCNC)C(N)S | C=C(SCNC)C([NH3+])[S-] | 114 ± 3
NC1(S)N=CNCC1=O | NC1([S-])NC=[NH+]CC1=O | 125 ± 3
CC(=O)/[NH+]=C/C1CC1 | CC(=[OH+])/N=C/C1CC1 | 165 ± 2
C[BH2-][n+]1ccccc1COC | CBN1C=CC=CC1COC | 183 ± 4
O=C=CC=S | O=C=C=CS | 187 ± 2
COC(F)C(=O)NS | COC(F)/C(O)=N\S | 193 ± 2
CSC(C)(N)N=C=CO | CSC(C)(N)/N=C/C=O | 221 ± 3
C=C(Cl)C(C)=S | C=C(S)C(=C)Cl | 246 ± 2
CC(F)(/C=C/S)/C=C/ON | CC(F)(/C=C/ON)CC=S | 248 ± 3
C=C(N)C(C)CC(C)=S | C=C(S)CC(C)C(=C)N | 252 ± 3
CC(=O)C/C=C/C=O | C/C(O)=C\C=C\C=O | 258 ± 1
C=NC/C(F)=N/C | C=N/C=C(\F)NC | 270 ± 2
CC1=CCN1/N=C(/C)S | C=C(S)NN1CC=C1C | 277 ± 3
NC/C=C\C=O | N/C=C/CC=O | 283 ± 2
NCCC(CC(=O)CN)SN | NCCC(/C=C(/O)CN)SN | 289 ± 3
C=C=C(C)C#CCl | C=CC(=C)C#CCl | 290 ± 2
C=C(NC)C(N)(S)OC | C/N=C(/C)C(N)(S)OC | 297 ± 3
C#C/C=C\C=O | C#CC=C=CO | 301 ± 1
CS/C=C/C=O | CSC=C=CO | 302 ± 2
O=C/C=C/C(F)(F)F | OC=C=CC(F)(F)F | 306 ± 2
N/C=C1/OCCCS1 | N/[C-]=C1/[OH+]CCCS1 | 310 ± 2
N[C@@H]1COC[C@H](O)N(N)C1=S | NC1COC[C-](O)N([NH3+])C1=S | 312 ± 3
CC[C@]1(F)[C@H](C)C(=O)C[C@@H]1F | CC[C@]1(F)C(C)=C(O)C[C@@H]1F | 321 ± 3
C=C1CCC(=O)C1(C)N | C=C1CC=C(O)C1(C)N | 325 ± 3
CCO[C@@H]1C(Br)=N[C@H]1C | CC[OH+]C1C(Br)=N[C-]1C | 384 ± 3